Calculated reactions, lowest barriers found (gas phase, electronic energies; from a machine-learned potential, ±0.7 kcal/mol)

reactant: NNC1(N)CC=NC=CS1
product: NNC1(N)C=CN=CCS1
barrier: 38.8 kcal/mol
reaction energy: +4.8 kcal/mol

reactant: NNC1(N)CC=NC=CS1
product: C=C[N-]/C=C\S/C(N)=[NH+]\N
barrier: 44.4 kcal/mol
reaction energy: +30.3 kcal/mol

reactant: NNC1(N)CC=NC=CS1
product: NN1[C@H]2C[C@]1(N)SCC=N2
barrier: 46.6 kcal/mol
reaction energy: +10.1 kcal/mol

reactant: NNC1(N)CC=NC=CS1
product: NN[C@]12C[C@H](N=CCS1)N2
barrier: 51.0 kcal/mol
reaction energy: +14.3 kcal/mol